Easiest reactions found, calculated (electronic energies, gas phase)

Reactions of FC#C/N=N\C=C\S

| product | barrier (kcal/mol) | reaction energy (kcal/mol) | kind |
|---|---|---|---|
| FC1=C=N[N-]C1C=[SH+] | 27.6 ± 0.6 | 19.0 ± 2.1 | ring closure (ring of 5) |
| FC1=C=NN=CC1S | 30.5 ± 0.6 | -17.2 ± 0.6 | ring closure (ring of 6) |
| FC=C=NN=C=CS | 46.2 ± 0.6 | -11.0 ± 0.6 | [1,5] hydrogen shift |
| FC#C/N=N\CC=S | 57.4 ± 0.6 | 6.2 ± 0.6 | [1,3] hydrogen shift |